Hydrogen shift, calculated barrier (gas phase, electronic energies; closed-shell steps only)

barrier in kcal/mol
O=C([O-])Cc1ccco1 | O=C(O)Cc1cc[c-]o1 | 72.8 ± 0.4
O=C([O-])Cc1ccccc1 | O=C(O)Cc1c[c-]ccc1 | 83.3 ± 0.4
O=C([O-])Cc1cccs1 | O=C(O)Cc1c[c-]cs1 | 83.3 ± 0.6
Cc1ccc(CC(=O)[O-])cc1 | Cc1[c-]cc(CC(=O)O)cc1 | 82.4 ± 0.5
CC1=CC(Cl)=CCS1 | CC1=[S+][CH-]C=C(Cl)C1 | 52.4 ± 0.6
CCC(C)(C)c1ccc(N)cc1 | CCC(C)(C)C1=CCC(=N)C=C1 | 80.7 ± 0.8
O=C([O-])Cc1ccco1 | O=C(O)Cc1c[c-]co1 | 82.2 ± 0.4
O=C1NCN2CC12 | [O-]C1=NC[NH+]2CC12 | 97.3 ± 0.5
C1=C2OCCNC2C1 | C1=C2OCC[NH2+]C2[CH-]1 | 69.8 ± 0.6
CCC1CC(C)(C)CN1 | CCC1[CH-]C(C)(C)C[NH2+]1 | 74.9 ± 0.6